Calculated reactions and barriers (electronic energies, gas phase; reactants and products apart; closed-shell steps only)

C1C[C@@H:4]2C(=N1)[C@@H:2]([Br:1])[O:3]2 → C1C[CH:4]([Br:1])C([CH:2]=[O:3])=N1 (rearrangement): broken Br1–C2, O3–C4; formed Br1–C4; activation energy 32.0 ± 0.6 kcal/mol, ΔE -36.9 ± 0.6 kcal/mol

Br[C@H:1]1[O:2][C@@H:3]2CCN=[C:4]12 → Br[CH:1]=[O:2].C1C[CH:3]=[C:4]=N1 (retro-[2+2] cycloaddition): broken C1–C4, O2–C3; activation energy 53.9 ± 2.1 kcal/mol, ΔE 53.2 ± 2.1 kcal/mol

Br[C@H]1C2=N[CH2:3]C[C@@H:2]2[O:1]1 → BrC(C1=[CH:2]C[CH:3]=N1)[OH:1] (rearrangement): broken O1–C2, C3–H4; formed O1–H4; activation energy 66.2 ± 0.6 kcal/mol, ΔE -33.0 ± 0.6 kcal/mol

Br[C@H:1]1O[C@@H]2CC[N:2]=C21 → Br[C:1]1=C2C(CC[NH:2]2)O1 ([1,3] hydrogen shift): broken C1–H3; formed N2–H3; activation energy 84.3 ± 0.6 kcal/mol, ΔE 14.6 ± 0.6 kcal/mol


CCN(C1=[CH:2]CC1)[OH:1] → CC[N+](=C1CC[CH2:2]1)[O-:1] ([1,4] hydrogen shift): broken O1–H3; formed C2–H3; activation energy 33.0 ± 0.6 kcal/mol, ΔE -5.8 ± 0.6 kcal/mol

CCN(O)C1=C[CH2:1][CH2:2]1 → CCN(O)C(C=[CH2:1])=[CH2:2] (ring opening): broken C1–C2; activation energy 36.0 ± 0.6 kcal/mol, ΔE -7.3 ± 0.6 kcal/mol

CC[N:1](C1=[CH:3]CC1)[OH:2] → CC/[N:1]=C1/CC[CH:3]1[OH:2] ([1,3] shift of a group): broken N1–O2; formed O2–C3; activation energy 48.6 ± 2.1 kcal/mol, ΔE -38.0 ± 0.6 kcal/mol

O[N:3](C1=[CH:4]CC1)[CH2:2][CH3:1] → O[N:3]=C1CC[CH2:4]1.[CH2:1]=[CH2:2] (loss of ethylene): broken C1–H5, C2–N3; formed C4–H5; activation energy 51.6 ± 0.6 kcal/mol, ΔE 9.5 ± 0.6 kcal/mol

O[N:3](C1=CCC1)[CH2:2][CH3:1] → O[NH:3]C1=CCC1.[CH2:1]=[CH2:2] (loss of ethylene): broken C1–H4, C2–N3; formed N3–H4; activation energy 76.3 ± 0.6 kcal/mol, ΔE 24.8 ± 0.6 kcal/mol


CC(C)(C)[PH:1][CH2:2][SiH3:3] → CC(C)(C)[P:1]=[CH2:2].[SiH4:3] (fragmentation): broken P1–H4, C2–Si3; formed Si3–H4; activation energy 68.1 ± 0.5 kcal/mol, ΔE 33.8 ± 0.5 kcal/mol

C[C:2](C)([PH:1]C[SiH3])[CH3:3] → C[C:2](C)=[CH2:3].[SiH3]C[PH2:1] (fragmentation): broken P1–C2, C3–H4; formed P1–H4; activation energy 70.6 ± 2.1 kcal/mol, ΔE 24.9 ± 0.5 kcal/mol

CC(C)(C)[PH:1][CH2:2][SiH3:3] → CC(C)(C)[PH:1][SiH2:3][CH3:2] (rearrangement): broken P1–C2, Si3–H4; formed P1–Si3, C2–H4; activation energy 84.5 ± 0.5 kcal/mol, ΔE -10.2 ± 0.5 kcal/mol

CC(C)(P[CH2:1][SiH3:3])[CH3:2] → CC(C)(P[CH3:1])[CH2:2][SiH3:3] (rearrangement): broken C1–Si3, C2–H4; formed C1–H4, C2–Si3; activation energy 85.3 ± 0.5 kcal/mol, ΔE 3.0 ± 0.5 kcal/mol

C[C:2](C)([PH:1]C[SiH3])[CH3:3] → C[C:2](C)=[P:1]C[SiH3].[CH4:3] (loss of methane): broken P1–H4, C2–C3; formed C3–H4; activation energy 88.5 ± 2.1 kcal/mol, ΔE 18.8 ± 0.5 kcal/mol


C=C(C)C[PH:1][O:2][C:3](C)=O → C=C(C)C[P:1]=[O:2].C[CH:3]=O (loss of acetaldehyde): broken P1–H4, O2–C3; formed C3–H4; activation energy 55.0 ± 0.6 kcal/mol, ΔE 30.0 ± 0.6 kcal/mol

CC(=O)O[PH:1]C[C:2](C)=[CH2:3] → CC(=O)O[P:1]1C[CH:2](C)[CH2:3]1 (rearrangement): broken P1–H4; formed P1–C3, C2–H4; activation energy 55.7 ± 0.6 kcal/mol, ΔE -6.1 ± 0.6 kcal/mol

CC([O:3][PH:1][CH2:2]C(C)=[CH2:5])=[O:4] → CC(=[O:3])[OH:4].CC1=[CH:2][PH:1][CH2:5]1 (loss of acetic acid): broken P1–O3, C2–H6; formed P1–C5, O4–H6; activation energy 58.9 ± 0.6 kcal/mol, ΔE 25.9 ± 0.6 kcal/mol

C[C:1](OPCC([CH3:3])=[CH2:4])=[O:2] → C[CH:1]1OPCC(=[CH2:3])[CH2:4][O:2]1 (rearrangement): broken C3–H5; formed C1–H5, O2–C4; activation energy 69.4 ± 0.6 kcal/mol, ΔE 17.0 ± 0.6 kcal/mol


C[CH2:4][CH2:3][O:2]C(CCF)=[CH2:1] → C[CH:4]=[CH2:3].FCCC([CH3:1])=[O:2] (loss of propene): broken O2–C3, C4–H5; formed C1–H5; activation energy 49.9 ± 0.7 kcal/mol, ΔE 5.2 ± 0.6 kcal/mol

C=C(OCCC)[CH2:1][CH2:2][F:3] → C=C(OCCC)[CH:1]=[CH2:2].[FH:3] (loss of hydrogen fluoride): broken C1–H4, C2–F3; formed F3–H4; activation energy 63.6 ± 0.6 kcal/mol, ΔE 10.6 ± 0.6 kcal/mol

C=C(CCF)[O:1][CH2:2][CH2:3]C → C=C(CCF)[OH:1].C[CH:3]=[CH2:2] (loss of propene): broken O1–C2, C3–H4; formed O1–H4; activation energy 71.9 ± 0.6 kcal/mol, ΔE 16.5 ± 0.6 kcal/mol

C=[C:1](CCF)[O:2][CH2:3]CC → C=[CH:1]CCF.CC[CH:3]=[O:2] (fragmentation): broken C1–O2, C3–H4; formed C1–H4; activation energy 99.6 ± 0.7 kcal/mol, ΔE 11.7 ± 0.6 kcal/mol


COC(=N)[C:2]#[CH:1].O/C(=[CH:3]\O)[SH:4] → COC(=N)[C:2](=[CH2:1])[CH:3](O)C(O)=[S:4] (addition): broken S4–H5; formed C1–H5, C2–C3; activation energy 19.1 ± 0.8 kcal/mol, ΔE -52.0 ± 0.8 kcal/mol

COC(=N)[C:2]#[CH:1].O/C(=[CH:3]\O)[SH:4] → COC(=N)/[CH:2]=[CH:1]/[CH:3](O)C(O)=[S:4] (addition): broken S4–H5; formed C1–C3, C2–H5; activation energy 21.1 ± 0.8 kcal/mol, ΔE -52.6 ± 0.8 kcal/mol